Calculated reaction energies (gas phase, no zero-point energy; products apart; closed-shell steps only; from a machine-learned potential, ±0.04 eV)

C#CCCC(=O)N(C)CCC#C
→ C#CCCN(C)C1(O)C=C=CC1: ΔE = 2.64 eV
→ C#CCCC1OC=C=CCN1C: ΔE = 1.59 eV
→ C#CCCN=C.C#CCC[C]O: ΔE = 4.08 eV
→ C#CCCN(C)C1CC=C=CO1: ΔE = 1.98 eV

---

C=CCC(=O)N(C)CS(C)(=O)=O
→ C=CCC(=O)N(C)C=S(C)(=O)O: ΔE = 2.10 eV  ([1,3] hydrogen shift)
→ C=CCC1(O)OS(=C)(=O)CN1C: ΔE = 2.54 eV
→ C=CCC(=O)N(C)CS(=C)(=O)O: ΔE = 2.08 eV  ([1,3] hydrogen shift)
→ C[C@H]1CC(=O)N(C)[C@H]1S(C)(=O)=O: ΔE = -0.92 eV
→ C.C=CCC(=O)N(C)C=S(=O)=O: ΔE = 2.24 eV  (loss of methane)

---

CC(=O)N(C)CS(C)=O
→ [CH2-][S+](O)CN(C)C(C)=O: ΔE = 1.22 eV  ([1,3] hydrogen shift)
→ C=C(O)N(C)CS(C)=O: ΔE = 0.91 eV
→ [CH2-][S+]1CN(C)C(C)(O)O1: ΔE = 1.41 eV
→ C.CC(=O)N(C)C=S=O: ΔE = 0.34 eV  (loss of methane)